Calculated barriers (gas phase, no zero-point energy; relative to separate molecules; from a machine-learned potential, ±0.8 kcal/mol)

C(=[O:3])[OH:4].C1CC(CN=[C:1]=[S:2])C1>>C([O:3]/[C:1](=N\CC1CCC1)[SH:2])=[O:4]
broken O4-H5; formed C1-O3, S2-H5
barrier 26.4 kcal/mol

O=C[OH:3].S=C=NC[CH:1]1CC[CH2:2]1>>O=C[O:3][CH2:2]CC[CH2:1]CN=C=S
broken C1-C2, O3-H4; formed C1-H4, C2-O3
barrier 70.9 kcal/mol

C(=[O:3])[OH:4].C1CC(CN=[C:1]=[S:2])C1>>C([O:3][S:2]/[CH:1]=N/CC1CCC1)=[O:4]
broken O4-H5; formed C1-H5, S2-O3
barrier 74.0 kcal/mol